Calculated reactions (gas phase, electronic energies; closed-shell steps only; machine-learned potential)

C[SiH2]ON(C)C
- CN(C)[SiH](C)O: Ea = 48.9 ± 0.4 kcal/mol
- CO[SiH2]N(C)C: Ea = 52.7 ± 2.0 kcal/mol
- C=NC.C[SiH2]O: Ea = 58.1 ± 0.4 kcal/mol
- CNCO[SiH2]C: Ea = 79.5 ± 0.4 kcal/mol
- CN1C[SiH](C)O1.[H][H]: Ea = 81.3 ± 0.4 kcal/mol  (loss of hydrogen)
- [CH2-][SiH]1O[N+]1(C)C.[H][H]: Ea = 82.4 ± 0.4 kcal/mol  (loss of hydrogen)

CSC1NC(C)=CC1=O
- CC1=CC(=O)C=N1.CS: Ea = 55.0 ± 0.6 kcal/mol  (loss of methanethiol)
- CSC1O/C1=C/C(C)=N: Ea = 56.7 ± 0.6 kcal/mol  ([1,5] shift of a group)
- CSC1=C([O-])CC(C)=[NH+]1: Ea = 60.4 ± 0.8 kcal/mol  (hydrogen shift)
- CSc1[nH]c(C)cc1O: Ea = 67.2 ± 0.6 kcal/mol  ([1,3] hydrogen shift)
- CSC1NC(C)=C=C1O: Ea = 81.2 ± 0.6 kcal/mol  ([1,3] hydrogen shift)

CC(C(=O)C#CCl)C(Cl)Cl
- C=CC(Cl)Cl.O=C=C=CCl: Ea = 51.3 ± 0.7 kcal/mol
- C/C=C\Cl.O=C=C=C(Cl)Cl: Ea = 61.0 ± 0.7 kcal/mol
- C/C(=C(/O)C#CCl)C(Cl)Cl: Ea = 67.9 ± 0.7 kcal/mol  ([1,3] hydrogen shift)

CC[Si]1(C)CCCN1OC
- CC[Si]1(C)CCC=N1.CO: Ea = 55.9 ± 0.7 kcal/mol  (loss of methanol)
- C=[Si](CC)N(CCC)OC: Ea = 89.6 ± 0.7 kcal/mol

COCC([O-])C(C)=O
- C=C([O-])C(O)COC: Ea = 17.9 ± 0.3 kcal/mol  ([1,4] hydrogen shift)
- COCC(C)([O-])C=O: Ea = 26.7 ± 0.3 kcal/mol  ([1,2] shift of a group)
- CO[CH-]C(O)C(C)=O: Ea = 38.3 ± 0.3 kcal/mol  ([1,3] hydrogen shift)
- COC/C(O)=C(/C)[O-]: Ea = 44.4 ± 0.4 kcal/mol  ([1,2] hydrogen shift)
- COC(C[O-])C(C)=O: Ea = 52.6 ± 0.4 kcal/mol  ([1,4] shift of a group)
- C=C([O-])C(C)=O.CO: Ea = 60.5 ± 0.3 kcal/mol  (loss of methanol)

COCCC(=O)C[O-]
- COC/C=C(\[O-])CO: Ea = 14.4 ± 0.3 kcal/mol  ([1,4] hydrogen shift)
- COCC/C([O-])=C\O: Ea = 43.6 ± 0.4 kcal/mol  ([1,2] hydrogen shift)
- COCC/C(O)=C\[O-]: Ea = 57.6 ± 2.0 kcal/mol  ([1,3] hydrogen shift)
- COC/C=C(\O)C[O-]: Ea = 70.3 ± 0.3 kcal/mol  ([1,3] hydrogen shift)

CCCC/C(=N/C)OCCl
- CCC/C=C(\NC)OCCl: Ea = 71.8 ± 0.7 kcal/mol  ([1,3] hydrogen shift)

C=C(OCC)C(C)(C)C(C)F
- C=CF.CCOC(C)=C(C)C: Ea = 64.1 ± 0.8 kcal/mol
- C#CC(C)(C)C(C)F.CCO: Ea = 85.6 ± 0.8 kcal/mol  (loss of ethanol)